Computed reactions, easiest found (gas phase, no zero-point energy; reactants and products apart; closed-shell steps only; machine-learned potential)

Reactions of CN(/C=C/O)C(=O)CF
* C[N+](=C/CO)/C([O-])=C/F, Ea = 239 ± 3 kJ/mol, ΔE +157 ± 3 kJ/mol  ([1,5] hydrogen shift)
* CN1C(=O)CC1C=O.F, Ea = 257 ± 3 kJ/mol, ΔE -10 ± 3 kJ/mol  (loss of hydrogen fluoride)
* CN1C[C@H](O)[C@@H](F)C1=O, Ea = 273 ± 9 kJ/mol, ΔE -89 ± 3 kJ/mol
* CN(/C=C/O)/C(O)=C\F, Ea = 273 ± 3 kJ/mol, ΔE +125 ± 3 kJ/mol  ([1,3] hydrogen shift)
* C#CN(C)C(=O)CF.O, Ea = 320 ± 3 kJ/mol, ΔE +132 ± 3 kJ/mol  (loss of water)
* C#CO.C/N=C(/O)CF, Ea = 341 ± 3 kJ/mol, ΔE +228 ± 3 kJ/mol
* C=N/C=C/O.O=CCF, Ea = 372 ± 3 kJ/mol, ΔE +144 ± 3 kJ/mol

Reactions of C=NCN1CC1.CN/N=C\C#N
* CNNC(C#N)C/N=C/N1CC1, Ea = 142 ± 4 kJ/mol, ΔE -81 ± 4 kJ/mol  (addition)

Reactions of CC#C[C@]1(F)C[C@H](C)[C@@]1(F)P
* CC=C=C(F)CC(C)C(F)=P, Ea = 181 ± 3 kJ/mol, ΔE +1 ± 3 kJ/mol
* CC#C[C@]1(F)C[C@H](C)C1=P.F, Ea = 236 ± 3 kJ/mol, ΔE +55 ± 3 kJ/mol  (loss of hydrogen fluoride)
* C=C=C=C(F)C(F)(P)C(C)C, Ea = 360 ± 9 kJ/mol, ΔE +51 ± 3 kJ/mol

Reactions of CN/C=C/C(C)(C)C
* C/N=C/CC(C)(C)C, Ea = 269 ± 2 kJ/mol, ΔE -16 ± 2 kJ/mol  ([1,3] hydrogen shift)
* CN/C=C/CC(C)C, Ea = 574 ± 4 kJ/mol, ΔE +5 ± 2 kJ/mol

Reactions of CC1=C(C(C)F)CCC1
* C=C1CCC/C1=C\C.F, Ea = 232 ± 3 kJ/mol, ΔE +65 ± 3 kJ/mol  (loss of hydrogen fluoride)
* C=CC1=C(C)CCC1.F, Ea = 242 ± 3 kJ/mol, ΔE +48 ± 3 kJ/mol  (loss of hydrogen fluoride)
* C=C1CCC/C1=C/C.F, Ea = 261 ± 3 kJ/mol, ΔE +70 ± 3 kJ/mol  (loss of hydrogen fluoride)
* C[C@H](F)[C@@H]1[C@@H]2CC[C@]12C, Ea = 341 ± 9 kJ/mol, ΔE +127 ± 3 kJ/mol
* C.C=C1CCC/C1=C\F, Ea = 349 ± 3 kJ/mol, ΔE +106 ± 3 kJ/mol  (loss of methane)

Reactions of C=C(CC)O/C(C)=C(/O)NC
* C=C(CC)OC(C)C(=O)NC, Ea = 178 ± 3 kJ/mol, ΔE -117 ± 3 kJ/mol  ([1,3] hydrogen shift)
* C/N=C(\O)C(C)=O.C=CCC, Ea = 242 ± 9 kJ/mol, ΔE -32 ± 3 kJ/mol
* C=C(CC)OC(C)/C(O)=N/C, Ea = 344 ± 3 kJ/mol, ΔE -39 ± 3 kJ/mol